Easiest reactions found, calculated (gas phase, no zero-point energy; relative to separate molecules; products apart, ions in contact; machine-learned potential)

O=NC1([SiH3])C[SiH2]C1
* [SiH3]ON=C1C[SiH2]C1, barrier 100 ± 3 kJ/mol   energy change -150 ± 2 kJ/mol
* [SiH3]C12C[SiH2]ON1C2, barrier 152 ± 2 kJ/mol   energy change -115 ± 2 kJ/mol
* O=NCC1([SiH3])C[SiH2]1, barrier 247 ± 9 kJ/mol   energy change 59 ± 2 kJ/mol

---

O=C(O)COP(=O)(O)O
* O=C1COP(O)(O)(O)O1, barrier 93 ± 3 kJ/mol   energy change 43 ± 3 kJ/mol
* O=P1(O)OCC(O)(O)O1, barrier 128 ± 3 kJ/mol   energy change 59 ± 3 kJ/mol
* O=P(O)(O)OC=C(O)O, barrier 178 ± 3 kJ/mol   energy change 104 ± 3 kJ/mol

---

C=C1OCCCC1(C)N=S
* C[C@]12CCCO[C@]13CSN23, barrier 130 ± 9 kJ/mol   energy change -17 ± 9 kJ/mol
* C=C1OCCC[N+]([S-])=C1C, barrier 226 ± 9 kJ/mol   energy change -56 ± 9 kJ/mol
* C#COCCC/C(C)=N/S, barrier 229 ± 9 kJ/mol   energy change 95 ± 9 kJ/mol
* C=CCC(C)(N=S)C(C)=O, barrier 255 ± 9 kJ/mol   energy change -4 ± 9 kJ/mol

---

N[C@]1(Br)CC[C@@H]1S
* [Br-].[NH2+]=C1CCC1S, barrier 91 ± 2 kJ/mol   energy change 41 ± 2 kJ/mol
* Br.NC1=CCC1S, barrier 113 ± 2 kJ/mol   energy change 103 ± 2 kJ/mol
* N[C@@]1(S)CC[C@H]1Br, barrier 170 ± 2 kJ/mol   energy change 19 ± 2 kJ/mol
* CCC(N)(Br)C=S, barrier 285 ± 2 kJ/mol   energy change -12 ± 2 kJ/mol
* N=C(Br)CC[CH-][SH2+], barrier 316 ± 2 kJ/mol   energy change 255 ± 2 kJ/mol

---

CN1[C@H]2C=C[C@]21CN
* Cn1cccc1CN, barrier 137 ± 9 kJ/mol   energy change -306 ± 2 kJ/mol
* C=NC1CC=C1CN, barrier 143 ± 2 kJ/mol   energy change -119 ± 2 kJ/mol
* CN1[C@H]2C=C(CN)[C@H]21, barrier 143 ± 9 kJ/mol   energy change 1 ± 2 kJ/mol
* C/N=C1\CC=C1CN, barrier 200 ± 9 kJ/mol   energy change -148 ± 2 kJ/mol
* C/N=C1/CC=C1CN, barrier 213 ± 9 kJ/mol   energy change -142 ± 2 kJ/mol
* CN1[C]C=CC1CN, barrier 223 ± 2 kJ/mol   energy change -98 ± 2 kJ/mol

---

CN(N)C(=O)Br.FC1=C(NS)C1
* CN(N)C(O)(Br)N(S)C1=C(F)C1, barrier 161 ± 4 kJ/mol   energy change 7 ± 4 kJ/mol
* CN(N)C=O.FC1=CC/1=[NH+]\S.[Br-], barrier 166 ± 4 kJ/mol   energy change -50 ± 4 kJ/mol

---

O=C(C(F)=S)C1CN1
* C=[NH+]/C=C(\[O-])C(F)=S, barrier 167 ± 2 kJ/mol   energy change 2 ± 3 kJ/mol
* N=C/C=C(\O)C(F)=S, barrier 252 ± 9 kJ/mol   energy change -94 ± 2 kJ/mol
* O/C(C(F)=S)=C1\CN1, barrier 313 ± 2 kJ/mol   energy change 46 ± 3 kJ/mol

---

COP(=O)(O)O.c1c[nH]cn1
* COP(=O)(O)OC1CNC=N1, barrier 121 ± 3 kJ/mol   energy change 0 ± 3 kJ/mol
* COP(O)(O)(O)n1ccnc1, barrier 145 ± 3 kJ/mol   energy change 64 ± 3 kJ/mol
* COP(O)(O)(O)c1ncc[nH]1, barrier 225 ± 3 kJ/mol   energy change 104 ± 3 kJ/mol
* CO.O=P(O)(O)n1ccnc1, barrier 239 ± 3 kJ/mol   energy change 58 ± 3 kJ/mol
* COP1(O)(O)NC=NC=CO1, barrier 353 ± 3 kJ/mol   energy change 154 ± 3 kJ/mol